Calculated reactions and barriers (electronic energies, gas phase; products apart; ±0.7 kcal/mol)

reactant: CC(C)N(C)/C(F)=[C:1](\[NH2:2])[Cl:3]
product: CC(C)N(C)C(F)=[C:1]=[NH:2].[ClH:3]
bonds: broken C1–Cl3, N2–H4; formed Cl3–H4
barrier: 50 kcal/mol
reaction energy: 31 kcal/mol

reactant: C[CH:1]([CH3:2])[N:3](C)/C(F)=[C:4](\N)Cl
product: C/[N:3]=C(\F)[CH:4](N)Cl.C[CH:1]=[CH2:2]
bonds: broken C1–N3, C2–H5; formed C4–H5
barrier: 51 kcal/mol
reaction energy: 12 kcal/mol

reactant: C[CH:2]([CH3:1])[N:3](C)/C(F)=C(\N)Cl
product: C[CH:2]=[CH2:1].C[NH:3]/C(F)=C(\N)Cl
bonds: broken C1–H4, C2–N3; formed N3–H4
barrier: 74 kcal/mol
reaction energy: 19 kcal/mol